Calculated relative energies of isomers, kcal/mol (gas phase, electronic energies; best shapes found; from a machine-learned potential, ±0.7 kcal/mol)

CCC(=O)C(O)CC(=N)N < CC/C(O)=C(\O)CC(=N)N < CCC(=O)C1(O)CC1(N)N < C/C=C(\O)C1(O)CC1(N)N
0.0, 10.4, 20.5, 31.6

---

CC(C)(C(=O)F)[C@H]1S[C@H]1F < CC(C)(C(=O)F)C(F)C=S < CC(C)(/C=C(\F)S)C(=O)F < CC(C)(C(=O)F)/C(S)=C\F
0.0, 0.7, 2.4, 2.5

---

CC(=O)C1=C(S)C=CC1 < CC(=O)C1=C(S)CC=C1 < CC(=O)C1=CCCC1=S < CC(=O)C1=CCC=C1S < CC(=O)C1=CC[C@H]2S[C@@H]12
0.0, 1.4, 2.5, 4.6, 6.4

---

C=C=C1[C@H](NC)C[C@@H](C)N1C < C=C=C(/C=N/C)N(C)C(C)C < C#C/C(=C\NC)N(C)C(C)C
0.0, 12.9, 17.3